Computed reactant, transition state and product (gas phase, electronic energies; ±0.6 kcal/mol)

C[C@]1(O)OCC[C@H]1NO → CC(=O)C(CCO)NO

Reactant (Å):
C 0.611 -0.942 -1.963
C -0.026 -0.021 -0.954
O -1.440 -0.023 -1.080
O 0.486 1.271 -1.134
C 0.384 2.008 0.100
C -0.055 1.010 1.172
C 0.256 -0.334 0.513
N -0.498 -1.488 0.960
O -0.323 -1.573 2.387
H 1.694 -0.917 -1.863
H 0.253 -1.956 -1.805
H 0.351 -0.622 -2.972
H -1.648 0.263 -1.973
H 1.368 2.426 0.304
H -0.324 2.825 -0.028
H 0.469 1.144 2.113
H -1.126 1.079 1.356
H 1.317 -0.566 0.609
H -1.483 -1.270 0.847
H -0.008 -2.472 2.502

Transition state (Å), 41 kcal/mol above it:
C 0.739 -1.014 -1.958
C -0.150 -0.284 -0.996
O -1.445 -0.230 -1.261
O 0.058 1.352 -1.251
C 0.310 1.967 0.030
C -0.188 0.987 1.075
C 0.207 -0.369 0.492
N -0.499 -1.526 1.011
O -0.431 -1.460 2.446
H 1.788 -0.781 -1.793
H 0.585 -2.081 -1.795
H 0.453 -0.768 -2.976
H -1.049 1.033 -1.382
H 1.386 2.121 0.100
H -0.189 2.933 0.049
H 0.250 1.162 2.053
H -1.274 1.035 1.163
H 1.280 -0.533 0.615
H -1.482 -1.378 0.794
H -0.089 -2.325 2.676

Product (Å), at 6 kcal/mol:
C 0.562 -1.248 -2.033
C -0.429 -0.729 -1.039
O -1.605 -0.574 -1.292
O 0.376 1.956 -1.240
C 0.444 2.038 0.179
C -0.346 0.938 0.859
C 0.071 -0.446 0.379
N -0.497 -1.548 1.158
O -0.141 -1.345 2.536
H 1.324 -0.486 -2.194
H 1.052 -2.134 -1.628
H 0.068 -1.487 -2.969
H -0.546 2.035 -1.500
H 1.503 1.946 0.420
H 0.109 3.019 0.526
H -0.194 0.997 1.937
H -1.415 1.063 0.664
H 1.157 -0.549 0.418
H -1.506 -1.428 1.146
H 0.274 -2.179 2.764

Changing bonds at start, saddle and product (Å; atoms numbered as listed): C2-O4 1.40, 1.67, 2.81; O3-H13 0.96, 1.33, 2.82; O4-H13 2.50, 1.16, 0.96